Computed reactant, transition state and product (electronic energies, gas phase; from a machine-learned potential, ±2 kJ/mol)

C/N=C1\CC1(C)F → C=C(C)/C(F)=N\C

Reactant (Å):
C 1.331 0.876 2.088
N 0.381 1.224 1.041
C -0.077 0.271 0.365
C -0.175 -1.188 0.101
C -0.971 -0.146 -0.705
C -0.678 0.096 -2.150
F -2.317 -0.108 -0.439
H 2.240 1.454 1.938
H 0.910 1.172 3.048
H 1.572 -0.190 2.111
H 0.621 -1.714 -0.411
H -0.745 -1.773 0.812
H 0.392 0.034 -2.331
H -1.022 1.087 -2.440
H -1.186 -0.651 -2.760

Transition state (Å), 164 kJ/mol above it:
C 1.205 1.309 2.277
N 0.250 1.002 1.258
C -0.158 0.361 0.376
C -0.403 -1.757 -0.285
C -0.675 -0.446 -0.673
C -0.346 0.004 -2.081
F -2.270 0.084 -0.605
H 1.882 2.070 1.900
H 0.683 1.691 3.148
H 1.758 0.409 2.532
H -0.287 -2.521 -1.040
H -0.507 -2.056 0.747
H 0.723 -0.058 -2.280
H -0.705 1.014 -2.248
H -0.875 -0.660 -2.757

Product (Å), at -115 kJ/mol:
C 1.015 0.795 1.893
N -0.122 1.419 1.249
C -0.659 0.910 0.241
C -0.227 -1.488 0.077
C -0.385 -0.317 -0.542
C -0.324 -0.151 -2.032
F -1.683 1.601 -0.308
H 1.737 1.573 2.132
H 0.688 0.357 2.836
H 1.498 0.021 1.297
H -0.033 -2.388 -0.491
H -0.307 -1.577 1.150
H 0.442 0.573 -2.308
H -1.272 0.219 -2.416
H -0.095 -1.101 -2.511

Bond lengths, start to saddle to product (Å; atoms in order): C3-C4 1.48, 2.23, 2.44; C5-F7 1.37, 1.68, 2.33; C3-F7 2.41, 2.34, 1.35